[1,5] hydrogen shift, calculated reaction energy (gas phase, no zero-point energy; closed-shell steps only; machine-learned potential, ±0.6 kcal/mol)

reaction energy in kcal/mol
- C=C(C)/N=C(/C)NO → CC(C)=N/C(C)=N/O: -11.9
- CC/C(CF)=N\C(O)=S → C/C=C(CF)\N=C(\O)S: 5.2
- C=C(/C=C\N)C(C)(Br)NO → C/C(=C\C=N)C(C)(Br)NO: -0.8
- C/C([SiH3])=N\C1=CCC1 → C=C([SiH3])N=C1CCC1: -6.5
- CN/C=C\C#CC#CON → C/N=C/C=C=CC#CON: 4.4
- C=NC(=C=S)C1=CC1 → C=NC(C=S)=C1C=C1: -5.3
- NC1(Br)C=C/C(=C\S)O1 → NC1(Br)CC=C(C=S)O1: 0.2
- N#C/C(=C/S)C(N)S → N=C=C(C=S)C(N)S: 19.2
- COC1CC(C(=O)F)=C1Cl → COC1=C(Cl)/C(=C(/O)F)C1: 21.9
- C[SiH2]C1=NCC(C)C1=O → C[SiH2]C1=C(O)C(C)C=N1: 7.8